Computed reactant, transition state and product (electronic energies, gas phase; ±0.3 kcal/mol)

O=CCC(O)CO → O[C@@H]1CO[C@@H](O)C1

15
reactant, positions in Å
C 0.499 1.326 0.403
O 1.500 0.597 1.091
C -0.627 0.428 -0.081
O -1.432 1.254 -0.907
C -0.077 -0.775 -0.843
C 0.563 -1.777 0.086
O -0.011 -2.228 1.050
H 0.983 1.773 -0.463
H 0.087 2.130 1.017
H 1.135 0.283 1.921
H -1.201 0.062 0.774
H -2.264 0.807 -1.068
H 0.630 -0.444 -1.604
H -0.906 -1.281 -1.344
H 1.586 -2.101 -0.155

15
transition state, 35.8 kcal/mol above the reactant
C 0.471 1.189 0.442
O 1.329 0.156 0.942
C -0.730 0.497 -0.188
O -1.295 1.392 -1.124
C -0.128 -0.764 -0.803
C 0.826 -1.292 0.241
O 0.336 -1.746 1.372
H 1.008 1.743 -0.326
H 0.206 1.858 1.256
H 0.791 -0.554 1.702
H -1.455 0.225 0.580
H -2.177 1.089 -1.347
H 0.400 -0.492 -1.718
H -0.876 -1.523 -1.024
H 1.760 -1.724 -0.127

15
product, -7.3 kcal/mol relative to the reactant
C 0.457 1.256 0.386
O 1.456 0.251 0.583
C -0.729 0.585 -0.312
O -1.134 1.406 -1.397
C -0.158 -0.770 -0.730
C 0.882 -1.007 0.339
O 0.208 -1.503 1.475
H 0.867 2.033 -0.257
H 0.178 1.688 1.345
H 0.843 -1.530 2.195
H -1.556 0.451 0.385
H -1.979 1.087 -1.718
H 0.329 -0.658 -1.699
H -0.896 -1.566 -0.774
H 1.697 -1.672 0.054

Changing bonds at start, saddle and product (Å; atoms numbered as listed): O2-H10 0.96, 1.17, 2.48; O2-C6 2.74, 1.69, 1.40; O7-H10 2.89, 1.32, 0.96